Calculated reaction energies (gas phase, no zero-point energy; reactants and products apart; from a machine-learned potential, ±0.8 kcal/mol)

reactant: Cc1[pH]cc(OC=O)c1C
product: CC1=C(OC=O)C=PC1C
reaction energy: 0.6 kcal/mol

reactant: Cc1[pH]cc(OC=O)c1C
product: CC1=PCC(OC=O)=C1C
reaction energy: -3.1 kcal/mol

reactant: Cc1[pH]cc(OC=O)c1C
product: CC1=C(C)[PH]2=C=C12.O=CO
reaction energy: 74.4 kcal/mol


reactant: F/C=C\CCS.O=NCC1=CPS1
product: O=NC[C@@]1([C@H](F)/C=C/CS)CPS1
reaction energy: -25.5 kcal/mol

reactant: F/C=C\CCS.O=NCC1=CPS1
product: O=NCC1=CP(C(CF)CCS)S1
reaction energy: -28.2 kcal/mol


reactant: C1OCC2=C1S2.CCN/N=C/O
product: CC/N=N/[C@@H](O)[C@@]12COC[C@@H]1S2
reaction energy: -79.5 kcal/mol